Lowest calculated barriers found (gas phase, no zero-point energy; products apart; machine-learned potential)

**C=NC1(O)C[SiH2]C1**

| product | reaction energy (kJ/mol) | barrier (kJ/mol) | kind |
|---|---|---|---|
| C=NC(=C)C[SiH2]O | -148 ± 2 | 161 ± 2 |  |
| C=NC(=O)C[SiH2]C | -90 ± 2 | 285 ± 2 |  |

**CO[SiH2]/C(=C\Cl)OCS**

| product | reaction energy (kJ/mol) | barrier (kJ/mol) | kind |
|---|---|---|---|
| C=S.CO[SiH2]C(=O)CCl | 45 ± 3 | 146 ± 3 |  |
| C=S.CO[SiH2]/C(O)=C\Cl | 59 ± 3 | 192 ± 3 |  |
| CO[SiH2][C@H]1OCS[C@@H]1Cl | -61 ± 3 | 223 ± 3 |  |
| CO[SiH2]C(=O)C(Cl)CS | -78 ± 3 | 266 ± 9 | [1,3] shift of a group |
| C=O.CO[SiH2]/C(S)=C\Cl | 28 ± 3 | 277 ± 3 | loss of formaldehyde |
| CO[SiH2]/C(=[C-]\Cl)[OH+]CS | 290 ± 3 | 301 ± 3 | [1,3] hydrogen shift |

**NCN1CC(O)(S)N=C=N1**

| product | reaction energy (kJ/mol) | barrier (kJ/mol) | kind |
|---|---|---|---|
| C=NCN.N#C/N=C(\O)S | -164 ± 3 | 61 ± 3 | retro-[4+2] cycloaddition |
| N#C[N-]N(CN)CC(O)=[SH+] | 54 ± 9 | 80 ± 9 | ring opening |
| NCN1CC(=O)N=C=N1.S | 12 ± 3 | 208 ± 3 | loss of hydrogen sulfide |

**C/N=C(/NC(C)(N)CCl)OC**

| product | reaction energy (kJ/mol) | barrier (kJ/mol) | kind |
|---|---|---|---|
| CC(=N)CCl.CNC(=N)OC | 41 ± 3 | 146 ± 3 |  |
| CN/C(=N\C(C)(N)CCl)OC | -22 ± 3 | 201 ± 3 |  |
| C/C(N)=C\Cl.CNC(=N)OC | 57 ± 3 | 214 ± 3 |  |
| C=C(CCl)N/C(=N/C)OC.N | 83 ± 3 | 325 ± 3 | loss of ammonia |
| C/N=C(/NC(C)=N)OC.CCl | 59 ± 3 | 332 ± 3 | loss of chloromethane |
| C/N=C(/N=C(\C)N)OC.CCl | 44 ± 3 | 347 ± 3 | loss of chloromethane |